Calculated reactions, lowest barriers found (electronic energies, gas phase; products apart)

reaction, barrier, reaction energy (kcal/mol)
C=C([SiH3])C=O -> C=C=CO[SiH3] | 40 ± 1 | 5 ± 1
C=C([SiH3])C=O -> [SiH3]C1=COC1 | 52 ± 1 | 24 ± 1
C=C([SiH3])C=O -> CC(=[SiH2])C=O | 69 ± 1 | 14 ± 1
C/C(N)=C(\F)C1ON1C -> CC(=N)/C(F)=C\N(C)O | 23 ± 1 | -10 ± 1
C/C(N)=C(\F)C1ON1C -> CC(=N)[C@]1(F)[C@H](O)N1C | 33 ± 2 | -34 ± 1
C/C(N)=C(\F)C1ON1C -> CNC(=O)/C(F)=C(/C)N | 38 ± 2 | -74 ± 1
C/C(N)=C(\F)C1ON1C -> C=NO/C=C(/F)C(C)N | 42 ± 1 | -3 ± 1
C/C(N)=C(\F)C1ON1C -> C=NC(O)/C(F)=C(/C)N | 51 ± 1 | -40 ± 1
C/N=C/C1(C)CCCO1 -> CN/C=C(/C)CCC=O | 54 ± 1 | 3 ± 1
C/N=C/C1(C)CCCO1 -> C=C(/C=N/C)CCCO | 65 ± 1 | 5 ± 1
C/N=C/C1(C)CCCO1 -> C=N/C=C(/C)CCCO | 87 ± 1 | 10 ± 1
COCC(SSC)=C(N)N -> C=C(SSC)C(=N)N.CO | 29 ± 1 | 13 ± 1
COCC(SSC)=C(N)N -> COCC(=S)C(=N)N.CS | 33 ± 1 | 24 ± 1
COCC(SSC)=C(N)N -> COCC([S-])(SC)C(N)=[NH2+] | 37 ± 1 | 10 ± 1
COCC(SSC)=C(N)N -> C=S.COCC(=S)C(N)N | 53 ± 1 | 44 ± 1
COCC(SSC)=C(N)N -> C=C(SSC)C(N)N.C=O | 53 ± 1 | 23 ± 1